Calculated reactions, lowest barriers found (electronic energies, gas phase; relative to separate molecules; products apart, ions in contact; closed-shell steps only; machine-learned potential)

**N[C@@]1(Br)[C@H]2[C@H](O)[C@H]21**
* [Br-].[NH2+]=C1[C@H]2[C@H](O)[C@@H]12, barrier 19 ± 1 kcal/mol, reaction energy 17 ± 1 kcal/mol
* N/C(Br)=C/C=C/O, barrier 38 ± 1 kcal/mol, reaction energy -30 ± 1 kcal/mol
* N/C(Br)=C\C=C\O, barrier 43 ± 1 kcal/mol, reaction energy -30 ± 1 kcal/mol
* N[C@]1(Br)C[C@@H]1C=O, barrier 53 ± 2 kcal/mol, reaction energy -29 ± 1 kcal/mol

**C=C/C(O)=C\C(O)CO**
* C/C=C(O)\C=C(\O)CO, barrier 38 ± 1 kcal/mol, reaction energy -6 ± 1 kcal/mol
* OC/C=C/C(O)=C\CO, barrier 57 ± 1 kcal/mol, reaction energy 1 ± 1 kcal/mol
* C/C=C(/O)[C@H]1O[C@@H]1CO, barrier 57 ± 1 kcal/mol, reaction energy 8 ± 1 kcal/mol
* C=CC(=C)O.O=CCO, barrier 63 ± 1 kcal/mol, reaction energy 12 ± 1 kcal/mol
* OCC1C=C(O)CCO1, barrier 64 ± 1 kcal/mol, reaction energy -13 ± 1 kcal/mol

**N[C@]1(C#CCl)[C@H]2CN21**
* C=N/C=C(/N)C#CCl, barrier 27 ± 1 kcal/mol, reaction energy -28 ± 1 kcal/mol
* NC1=C=C(Cl)N2CC12, barrier 34 ± 1 kcal/mol, reaction energy -13 ± 1 kcal/mol
* N=C(C#CCl)C1CN1, barrier 35 ± 2 kcal/mol, reaction energy -21 ± 1 kcal/mol
* C=C/N=C(\N)C#CCl, barrier 42 ± 1 kcal/mol, reaction energy -35 ± 1 kcal/mol
* NC(=C=CCl)C1C=N1, barrier 45 ± 1 kcal/mol, reaction energy -17 ± 1 kcal/mol
* N/C(=C\[C]Cl)C1C=N1, barrier 50 ± 1 kcal/mol, reaction energy 4 ± 1 kcal/mol

**N/C(Cl)=C(\F)Cl.OPCCS**
* N[C@](Cl)(SCCPO)[C@H](F)Cl, barrier 38 ± 2 kcal/mol, reaction energy -25 ± 1 kcal/mol
* N[C@](Cl)([C@@H](F)Cl)P(O)CCS, barrier 62 ± 1 kcal/mol, reaction energy -33 ± 1 kcal/mol

**CCN(N)C(C)C(C)=O**
* C/C=N/CC.CC(N)=O, barrier 62 ± 1 kcal/mol, reaction energy -23 ± 1 kcal/mol
* CC[NH+](N)/C(C)=C(/C)[O-], barrier 70 ± 1 kcal/mol, reaction energy 26 ± 1 kcal/mol
* CCN(N)/C(C)=C(\C)O, barrier 72 ± 1 kcal/mol, reaction energy 10 ± 1 kcal/mol
* C.CCN1NC(=O)C1C, barrier 86 ± 1 kcal/mol, reaction energy 8 ± 1 kcal/mol

**[CH2+][C@H]1C[C@H]1CCN**
* C[C@H]1C[C@H]1CC=[NH2+], barrier 7 ± 1 kcal/mol, reaction energy -32 ± 1 kcal/mol

**C=NN=C=CN.NC(=O)S**
* C=N/N=C(/C=N)C(N)(O)S, barrier 24 ± 1 kcal/mol, reaction energy -15 ± 1 kcal/mol
* C=N/N=C(/CN)NC(=O)S, barrier 32 ± 1 kcal/mol, reaction energy -38 ± 1 kcal/mol

**CC1=C(Cl)CNC=C1O**
* CC1=C(O)C=NCC1Cl, barrier 46 ± 1 kcal/mol, reaction energy -7 ± 1 kcal/mol
* C=C(Cl)/C(C)=C(/O)C=N, barrier 47 ± 1 kcal/mol, reaction energy 3 ± 1 kcal/mol
* CC1=C(Cl)[CH-][NH+]=CC1O, barrier 47 ± 1 kcal/mol, reaction energy 15 ± 1 kcal/mol
* CC1=C(O)CNC=C1Cl, barrier 50 ± 1 kcal/mol, reaction energy -3 ± 1 kcal/mol
* CC1=C(Cl)CNCC1=O, barrier 61 ± 1 kcal/mol, reaction energy -13 ± 1 kcal/mol
* CC1=C(O)CN2CC12Cl, barrier 65 ± 1 kcal/mol, reaction energy 13 ± 1 kcal/mol
* CC1=C(Cl)CN[C@H]2O[C@@H]12, barrier 65 ± 1 kcal/mol, reaction energy 12 ± 1 kcal/mol